Loss of ammonia: 10 computed examples (electronic energies, gas phase; products apart; closed-shell steps only; machine-learned potential, ±0.6 kcal/mol)

reaction energy in kcal/mol
C=C1CC(N)C1=O | C=C1C=CC1=O.N | 16.5
CC#CCNC(N)CC | CC#CC/N=C/CC.N | 10.8
CC=C=C(CC)C(N)CBr | CC=C=C(/C=C/Br)CC.N | 15.4
C=C(O)C(C)(N)CF | C=C(O)/C(C)=C/F.N | 16.0
CCSC(=O)C(CC)ON | CCSC(=O)C(=O)CC.N | -32.3
C=C=C(C#N)SN | C#CC(=S)C#N.N | 16.4
COC#CC(N)CC=O | COC#C/C=C/C=O.N | 8.5
C[C@@H](C=O)[C@H](F)[C@@H](N)O | C[C@@H](C=O)[C@H](F)C=O.N | 14.2
CNC(C)(N)CCN | C/N=C(\C)CCN.N | 9.3
C[Si@@H](N)/C=C(\F)[C@](C)(N)CN | C=C(CN)/C(F)=C/[SiH](C)N.N | 16.1